Calculated reactions, lowest barriers found (electronic energies, gas phase; reactants and products apart; closed-shell steps only)

COC(Cl)SS.N/N=C/ON
  COC(Cl)[SH]=S.N/N=C/ON   activation energy 43.1 ± 0.8 kcal/mol   ΔE = 22.1 ± 0.8 kcal/mol
  COC(Cl)SS/C=N/N.NO   activation energy 51.1 ± 0.8 kcal/mol   ΔE = -3.9 ± 0.8 kcal/mol

[O-]/C(O)=C\C1CCC1
  C=CC[CH-]C=C(O)O   activation energy 67.7 ± 2.2 kcal/mol   ΔE = 48.9 ± 0.3 kcal/mol
  C=C(/C=C(\[O-])O)CC   activation energy 78.0 ± 2.0 kcal/mol   ΔE = -17.6 ± 0.3 kcal/mol

CNC(=C=C(C)OC)OC
  C=O.CNC#CC(C)OC   activation energy 56.0 ± 0.7 kcal/mol   ΔE = 26.7 ± 0.7 kcal/mol
  CN/C(OC)=C(/C)C(C)=O   activation energy 60.2 ± 0.7 kcal/mol   ΔE = -40.0 ± 0.7 kcal/mol
  CN=C=C=C(C)OC.CO   activation energy 66.6 ± 0.7 kcal/mol   ΔE = 21.0 ± 0.7 kcal/mol
  CNC.COC(C)=C=C=O   activation energy 76.0 ± 0.7 kcal/mol   ΔE = 12.7 ± 0.7 kcal/mol
  C/N=C(/C=C(\C)OC)OC   activation energy 77.6 ± 0.8 kcal/mol   ΔE = -16.0 ± 0.7 kcal/mol

C[C@@H]1CN2C[C@H](CN1)C(Cl)=N2
  C[C@@H]1CN2C[C@H]([CH-][NH2+]1)C(Cl)=N2   activation energy 83.5 ± 0.8 kcal/mol   ΔE = 57.8 ± 0.8 kcal/mol
  C/C=N/CC1CN(C)N=C1Cl   activation energy 98.3 ± 0.8 kcal/mol   ΔE = 4.7 ± 0.8 kcal/mol
  C[C@@H]1CN2N=C(Cl)[C@@]2(C)CN1   activation energy 101.8 ± 0.8 kcal/mol   ΔE = 15.1 ± 0.8 kcal/mol

CC(=O)CC(=O)CC(=O)C(=O)O
  CC1(O)CC(=O)C=C(C(=O)O)O1   activation energy 32.0 ± 0.5 kcal/mol   ΔE = -4.9 ± 0.5 kcal/mol
  CC1=CC(=O)CC(O)(C(=O)O)O1   activation energy 34.2 ± 0.5 kcal/mol   ΔE = -5.8 ± 0.5 kcal/mol
  CC(=O)CC1(O)CC(=O)C(=O)O1   activation energy 39.3 ± 0.5 kcal/mol   ΔE = -2.2 ± 0.5 kcal/mol
  CC(=O)/C=C1/CC(=O)C(O)(O)O1   activation energy 49.2 ± 0.5 kcal/mol   ΔE = 13.7 ± 0.5 kcal/mol
  CC(=O)C/C(O)=C\C(=O)C(=O)O   activation energy 59.7 ± 0.5 kcal/mol   ΔE = 1.7 ± 0.5 kcal/mol
  CC(=O)CC(=O)C=C=O.O=CO   activation energy 85.7 ± 0.5 kcal/mol   ΔE = 19.7 ± 0.5 kcal/mol

CC(C)C(=O)CC(=O)C(C)C
  CC(C)=C(O)CC(=O)C(C)C   activation energy 73.6 ± 0.5 kcal/mol   ΔE = 8.2 ± 0.4 kcal/mol

CC1=NC(C=N)SC1
  CC1=CSC(N)C=N1   activation energy 40.3 ± 0.6 kcal/mol   ΔE = 2.1 ± 0.6 kcal/mol
  CC(C=S)/N=C\C=N   activation energy 60.7 ± 0.6 kcal/mol   ΔE = 27.7 ± 0.6 kcal/mol
  C=N.Cc1cscn1   activation energy 64.8 ± 0.6 kcal/mol   ΔE = 9.3 ± 0.6 kcal/mol
  C/C(CS)=N/C=C=N   activation energy 68.5 ± 0.6 kcal/mol   ΔE = 29.9 ± 0.6 kcal/mol
  C=C1CSC(C=N)N1   activation energy 72.8 ± 0.6 kcal/mol   ΔE = 10.1 ± 0.6 kcal/mol
  C#N.CC1=NCSC1   activation energy 95.7 ± 0.6 kcal/mol   ΔE = 9.8 ± 0.6 kcal/mol

O=CCC(=O)CCl
  C=C(O)CCl.[C-]#[O+]   activation energy 43.1 ± 0.5 kcal/mol   ΔE = 7.9 ± 0.5 kcal/mol
  C=COC(=O)CCl   activation energy 50.9 ± 0.5 kcal/mol   ΔE = 4.3 ± 0.5 kcal/mol
  C=C(CCl)OC=O   activation energy 54.5 ± 0.5 kcal/mol   ΔE = 2.8 ± 0.5 kcal/mol
  O=C/C=C(/O)CCl   activation energy 60.6 ± 0.5 kcal/mol   ΔE = 5.3 ± 0.5 kcal/mol
  OC1C/C(=C\Cl)O1   activation energy 61.0 ± 0.5 kcal/mol   ΔE = 21.2 ± 0.5 kcal/mol
  O=C(/C=C/O)CCl   activation energy 61.0 ± 0.5 kcal/mol   ΔE = 3.0 ± 0.5 kcal/mol
  O=C/C=C(\O)CCl   activation energy 61.8 ± 0.5 kcal/mol   ΔE = -4.2 ± 0.5 kcal/mol
  O=CC/C(O)=C\Cl   activation energy 67.5 ± 0.5 kcal/mol   ΔE = 8.5 ± 0.5 kcal/mol
  C=C=O.O=CCCl   activation energy 68.8 ± 0.5 kcal/mol   ΔE = 26.4 ± 0.5 kcal/mol
  CCl.O=C=CC=O   activation energy 89.2 ± 0.5 kcal/mol   ΔE = 19.3 ± 0.5 kcal/mol

N=C1CC(O)O1.O=C1[C@@H]2[C@@H](S)[C@H]12
  N=C(CC(O)O)S[C@@H]1[C@H]2C(=O)[C@@H]12   activation energy 44.8 ± 0.9 kcal/mol   ΔE = -23.4 ± 0.8 kcal/mol

CC(C)=N[SiH3].C[SiH]1CNC1
  CC(C)N([SiH3])[Si]1(C)CNC1   activation energy 29.8 ± 0.7 kcal/mol   ΔE = -42.4 ± 0.7 kcal/mol
  CNC[SiH](C)[SiH2]N=C(C)C   activation energy 59.0 ± 0.7 kcal/mol   ΔE = -27.4 ± 0.7 kcal/mol

C#CC(C)C(P)=C=CCC
  C#CC(C)C(=P)/C=C/CC   activation energy 47.4 ± 0.7 kcal/mol   ΔE = -13.7 ± 0.7 kcal/mol
  C#CC=C.CCCC#CP   activation energy 55.0 ± 0.7 kcal/mol   ΔE = 20.9 ± 0.7 kcal/mol
  C#CC(C)C1=[PH]=C1CCC   activation energy 58.7 ± 2.1 kcal/mol   ΔE = -1.2 ± 0.7 kcal/mol
  C#C[C@@H](C)[C@@H](P)C#C.C=C   activation energy 60.9 ± 0.7 kcal/mol   ΔE = 30.6 ± 0.7 kcal/mol

C=C(N)C(=C)Cl.CC1C2=C1CC2
  C=C(Cl)C(=N)C[C@@]12CC[C@@H]1[C@@H]2C   activation energy -0.8 ± 0.8 kcal/mol   ΔE = -86.9 ± 0.9 kcal/mol